Calculated reactions (electronic energies, gas phase; products apart; closed-shell steps only; machine-learned potential)

FC1=N[N:1]2C[CH:2]12 → FC1=[CH:2]C[N:1]=N1 (ring opening): broken N1–C2; energy change -1.67 ± 0.02 eV, barrier 1.30 ± 0.09 eV

F[C:1]1=N[N:2]2C1[CH2:3]2 → F[C@:1]12N=[N:2][C@H]1[CH2:3]2 ([1,3] shift of a group): broken N2–C3; formed C1–C3; energy change 0.47 ± 0.02 eV, barrier 1.62 ± 0.02 eV

F[C:1]1=N[N:2]2[CH2:3][CH:4]12 → F[C:1]#[N+][N-:2][CH:4]=[CH2:3] (rearrangement): broken C1–C4, N2–C3; energy change 0.68 ± 0.02 eV, barrier 2.07 ± 0.02 eV

F[C:1]1=N[N:2]2[CH2:3][CH:4]12 → F[CH:1]1N=[N:2][CH:3]=[CH:4]1 (rearrangement): broken N2–C4, C3–H5; formed C1–H5; energy change -1.43 ± 0.02 eV, barrier 3.68 ± 0.03 eV

---

CC[C@H:1]1[C@@H:2](Cl)[CH2:3][N:4]1C → CC/[CH:1]=[N:4]/C.Cl[CH:2]=[CH2:3] (retro-[2+2] cycloaddition): broken C1–C2, C3–N4; energy change 0.60 ± 0.02 eV, barrier 2.78 ± 0.09 eV

---

C#C[CH2:1][CH2:2][O:3]CCC → C#C[CH:1]=[CH2:2].CCC[OH:3] (fragmentation): broken C1–H4, C2–O3; formed O3–H4; energy change 0.68 ± 0.01 eV, barrier 2.88 ± 0.01 eV

C#CCC[O:1][CH2:2][CH2:3]C → C#CCC[OH:1].C[CH:3]=[CH2:2] (loss of propene): broken O1–C2, C3–H4; formed O1–H4; energy change 0.67 ± 0.01 eV, barrier 3.19 ± 0.02 eV

C#CC[CH2:1][O:2][CH2:3]CC → C#CC[CH:1]=[O:2].CC[CH3:3] (fragmentation): broken C1–H4, O2–C3; formed C3–H4; energy change 0.25 ± 0.01 eV, barrier 4.00 ± 0.09 eV

C#CC[CH2:1][O:2][CH2:3][CH2:4][CH3:5] → C#CC[CH3:1].[CH2:4]=[CH2:5].[O:2]=[CH2:3] (fragmentation): broken C1–O2, C3–C4, C5–H6; formed C1–H6; energy change 1.61 ± 0.01 eV, barrier 4.33 ± 0.01 eV